Substituent effects on [R]C1CCC1=O, computed (electronic energies, gas phase; closed-shell steps only; lowest routes found; from a machine-learned potential)

R = acetoxy: CC(=O)OC1CCC1=O → CC(=O)O[C@@H]1C[C@@H]1C=O

| R | barrier (kcal/mol) | reaction energy (kcal/mol) |
|---|---|---|
| 4-methoxyphenyl | 77.3 ± 0.5 | 6.5 ± 0.5 |
| carboxy | 78.4 ± 0.3 | 5.3 ± 0.3 |
| cyclopropyl | 78.5 ± 0.3 | 7.0 ± 0.3 |
| 4-methylphenyl | 78.7 ± 0.5 | 6.4 ± 0.5 |
| acetoxy | 78.9 ± 0.4 | 8.2 ± 0.4 |
| 4-fluorophenyl | 79.3 ± 0.8 | 6.9 ± 0.8 |
| dimethylphosphino | 79.8 ± 0.6 | 8.3 ± 0.6 |
| benzyl | 79.9 ± 0.5 | 6.7 ± 0.5 |
| difluoromethyl | 80.0 ± 0.6 | 6.5 ± 0.6 |
| bromo | 80.6 ± 0.4 | 8.9 ± 0.4 |
| 2-furyl | 80.6 ± 0.4 | 6.3 ± 0.4 |
| trifluoromethyl | 81.1 ± 0.6 | 7.5 ± 0.6 |
| aminomethyl | 81.4 ± 0.5 | 7.6 ± 0.5 |
| methylthio | 81.5 ± 0.5 | 7.7 ± 0.5 |